[1,3] hydrogen shift: 6 computed examples (electronic energies, gas phase; closed-shell steps only; ±0.7 kcal/mol)

(barrier, reaction energy; kcal/mol)
[BH3-]O/C(CCC(C)=O)=[O+]\C | BOC(CCC(C)=O)OC | 17 | -19
O=C(F)C[C@@H]1CCN[C@H]1S | O=C(F)C[C@@H]1CC[NH2+][C@H]1[S-] | 41 | 16
CN/C=C1\CCCC1C | C/N=C/[C@@H]1CCC[C@@H]1C | 69 | -2
C=CC1=C(Cl)CNC(=N)C1 | C=CC1=C(Cl)CN=C(N)C1 | 42 | -5
NC1=CCOCCS1 | N=C1CCOCCS1 | 60 | -5
CO/C(N)=C(/C)F | COC(=N)C(C)F | 55 | -18